Isomers, calculated energies in kJ/mol (gas phase, electronic energies; best shapes found; from a machine-learned potential)

CC1CCC(=C=S)/C1=C\O  0
CCC(C)C(=C=C=S)C=O  79 ± 3
CC/C(C)=C1/C(=C=S)C1O  171 ± 3
CCC(C)C1=COSC#C1  294 ± 3

[NH2+]=CC=O  0
NCC#[O+]  32 ± 1
[NH2+]=C1CO1  53 ± 1
OC1=[NH+]C1  108 ± 1